Isomers by computed energy, kcal/mol (electronic energies, gas phase; best shapes found; from a machine-learned potential, ±0.6 kcal/mol)

isomer,energy
C[C@H]1CS[C@H](N)S1,0
CC(CS)SC=N,11
CC(S)CSC=N,12
C/C=C\SC(N)S,19
C=C(C)SC(N)S,20

isomer,energy
CC=C=CCC=S,0
C#CC(C)SC=C,5
CC1=C=CC(C)S1,18

isomer,energy
NC(=O)c1cc(=O)cco1,0
N=C(O)c1cc(=O)cco1,12
NC(=O)C1=CC(=O)C1C=O,24
NC(=O)C1=C=C(O)C=CO1,41

isomer,energy
BC1=C(C)NCCC1C,0
B[C@H]1C(C)=NCC[C@@H]1C,10
B/C(=C(\C)N=C)C(C)C,28

isomer,energy
CC1=COCC(N)=C1F,0
CC(=C/C=O)/C(F)=C\N,3
CC1=C(F)[C@H](N)[C@@H]2O[C@H]12,12
CC1=C(F)C(N)C=[O+][CH-]1,35

isomer,energy
CC=C=C=CC(NC)OC,0
CCC#C[C@H]1[C@@H](OC)N1C,5
COC1[CH-]C#CC(C)[NH+]1C,54